Computed reactions, easiest found (gas phase, no zero-point energy; reactants and products apart; closed-shell steps only)

reaction, barrier, reaction energy (kcal/mol)
CNOCC(O)=S -> CNOCC(=O)S | 31.4 ± 0.5 | -0.3 ± 0.5
CNOCC(O)=S -> C[NH2+]O/C=C(/O)[S-] | 46.0 ± 0.5 | 24.6 ± 0.5
CNOCC(O)=S -> CN.O=CC(O)=S | 56.6 ± 0.5 | -23.2 ± 0.5
CNOCC(O)=S -> C=N.OCC(O)=S | 57.4 ± 0.5 | -15.9 ± 0.5
C=C(C)C1C=CCCC1 -> C[C@H]1C[C@@H]2C=CCC[C@H]12 | 63.3 ± 0.4 | 2.7 ± 0.4
C=C(C)C1C=CCCC1 -> C[C@]12C[C@@H]3CCC[C@H]1[C@@H]32 | 68.7 ± 0.4 | 14.5 ± 0.4
C=C(C)C1C=CCCC1 -> C1=CCCCC1.C=C=C | 74.3 ± 0.4 | 37.9 ± 0.4
C=CC1(Cl)CN1.O=C1[BH2-][OH+]C1 -> OC[C@]1(CC[C@]2(Cl)CN2)BO1 | 24.6 ± 0.8 | -42.8 ± 0.8
C=CC1(Cl)CN1.O=C1[BH2-][OH+]C1 -> ClC1(CCOC2=[BH-][OH+]C2)CN1 | 45.9 ± 0.8 | 9.9 ± 0.8
N/N=C/C1CNCS1 -> C=NCC(S)/C=N/N | 43.0 ± 0.6 | 16.2 ± 0.6
N/N=C/C1CNCS1 -> N.N#CC1CNCS1 | 64.5 ± 0.6 | -17.2 ± 0.6
N/N=C/C1CNCS1 -> C=NCSC/C=N/N | 95.7 ± 0.6 | 20.0 ± 0.6
C/C=C(\OC#N)C1=NC1=O -> C/C=C(/C#N)OC#N.[C-]#[O+] | 16.3 ± 0.7 | -29.4 ± 0.7
CC(=S)C(C)(O)C(C)=C=N -> C=C1SC(N)=C(C)C1(C)O | 53.7 ± 0.7 | -22.3 ± 0.7
CC(=S)C(C)(O)C(C)=C=N -> CC(=O)C(C)=S.CC=C=N | 64.2 ± 0.7 | 15.3 ± 0.7
CC(=S)C(C)(O)C(C)=C=N -> C=C(C(C)=S)C(C)=C=N.O | 68.4 ± 0.7 | 14.8 ± 0.7
CC(=S)C(C)(O)C(C)=C=N -> C.CC(=S)C(=O)C(C)=C=N | 93.7 ± 0.7 | 6.4 ± 0.7